Calculated reactions and barriers (electronic energies, gas phase; reactants and products apart; ±0.7 kcal/mol)

COC(=O)/[CH:2]=[CH:1]/B(O)O.[N+](=[CH2:3])=[N-:4] → COC(=O)[C@H:2]1[C@H:1](B(O)O)[N:4]=N[CH2:3]1 ([3+2] cycloaddition): formed C1–N4, C2–C3; barrier 8 kcal/mol; energy change -33 kcal/mol

CO[C:1](/C=C/B(O)O)=[O:2].[N+](=[CH2:3])=[N-:4] → CO[C:1]1(/C=C/B(O)O)[O:2][CH2:3]N=[N:4]1 ([3+2] cycloaddition): formed C1–N4, O2–C3; barrier 32 kcal/mol; energy change -6 kcal/mol

CC(=[O:3])[OH:4].COC(=O)/[CH:2]=[CH:1]/C(N)=O → COC(=O)[CH2:2][CH:1](C(N)=O)[O:3]C(C)=[O:4] (addition): broken O4–H5; formed C1–O3, C2–H5; barrier 32 kcal/mol; energy change -16 kcal/mol

COC(=O)/[CH:2]=[CH:1]/CF.C[BH2:3] → COC(=O)[CH:2]([CH2:1]CF)[BH:3]C (addition): broken B3–H4; formed C1–H4, C2–B3; barrier -3 kcal/mol; energy change -38 kcal/mol

COC(=O)/[CH:2]=[CH:1]/CF.C[BH2:3] → COC(=O)[CH2:2][CH:1](CF)[BH:3]C (addition): broken B3–H4; formed C1–B3, C2–H4; barrier -1 kcal/mol; energy change -32 kcal/mol

C[BH2:3].C[O:2][C:1](=O)/C=C/CF → C[O:2][BH:3]C.O=[CH:1]/C=C/CF (exchange): broken C1–O2, B3–H4; formed C1–H4, O2–B3; barrier 14 kcal/mol; energy change -27 kcal/mol

C[O:2][C:1](=O)/C=C/CF.[CH3:3][BH2:4] → C[O:2][BH2:4].O=[C:1](/C=C/CF)[CH3:3] (exchange): broken C1–O2, C3–B4; formed C1–C3, O2–B4; barrier 37 kcal/mol; energy change -21 kcal/mol

COC(/C=[CH:1]/CF)=[O:2].C[BH2:3] → CO/C(=C/[CH:1](CF)[BH:3]C)[OH:2] (addition): broken B3–H4; formed C1–B3, O2–H4; barrier 46 kcal/mol; energy change -8 kcal/mol

COC(/C=[CH:1]/B(O)O)=[O:2].c1n[cH:4][cH:3][nH]1 → COC1=C[C@@H:1](B(O)O)[C@H:4]2N=CN[C@H:3]2[O:2]1 ([4+2] cycloaddition): formed C1–C4, O2–C3; barrier 36 kcal/mol; energy change 4 kcal/mol